Easiest reactions found, calculated (electronic energies, gas phase; relative to separate molecules; products apart, ions in contact; closed-shell steps only)

reactant: CN(C)OCCC(=N)CF
product: C=NC.N=C(CF)CCO
barrier: 252 ± 3 kJ/mol
reaction energy: -72 ± 3 kJ/mol

reactant: CN(C)OCCC(=N)CF
product: CN(C)[O+]1CCC(=N)C1.[F-]
barrier: 347 ± 3 kJ/mol
reaction energy: 226 ± 3 kJ/mol

reactant: CN(C)OCCC(=N)CF
product: CN(C)OC/C=C(/N)CF
barrier: 387 ± 3 kJ/mol
reaction energy: 12 ± 3 kJ/mol

reactant: CN(C)OCCC(=N)CF
product: CF.CN(C)OCCC#N
barrier: 388 ± 3 kJ/mol
reaction energy: 30 ± 3 kJ/mol

reactant: CN(C)OCCC(=N)CF
product: CN(C)OCC1CC1=N.F
barrier: 396 ± 9 kJ/mol
reaction energy: 135 ± 3 kJ/mol

reactant: CN(C)OCCC(=N)CF
product: CCON(C)C.N#CCF
barrier: 431 ± 3 kJ/mol
reaction energy: 49 ± 3 kJ/mol

reactant: C=C(C#CC)[C@@H](C)[C@H](O)CC
product: CC#C/C(C)=C/C.CCC=O
barrier: 184 ± 2 kJ/mol
reaction energy: 57 ± 2 kJ/mol

reactant: C=C(C#CC)[C@@H](C)[C@H](O)CC
product: C=C1/C(=C\C)O[C@H](CC)[C@@H]1C
barrier: 255 ± 2 kJ/mol
reaction energy: -93 ± 2 kJ/mol

reactant: C=C(C#CC)[C@@H](C)[C@H](O)CC
product: C=C(C#CC)/C(C)=C/O.CC
barrier: 457 ± 2 kJ/mol
reaction energy: 75 ± 2 kJ/mol

reactant: CNN(C)CC1(F)CS1
product: CNN(C)C/C(F)=C/S
barrier: 236 ± 9 kJ/mol
reaction energy: 3 ± 3 kJ/mol

reactant: CNN(C)CC1(F)CS1
product: CNN(C)/C=C(\F)CS
barrier: 247 ± 3 kJ/mol
reaction energy: 8 ± 3 kJ/mol

reactant: CNN(C)CC1(F)CS1
product: CNN(C)/C=C(/F)CS
barrier: 250 ± 3 kJ/mol
reaction energy: 8 ± 3 kJ/mol

reactant: CNN(C)CC1(F)CS1
product: CNN(C)/C=C1\CS1.F
barrier: 279 ± 3 kJ/mol
reaction energy: 77 ± 3 kJ/mol

reactant: CNN(C)CC1(F)CS1
product: C=N.CNCC1(F)CS1
barrier: 284 ± 3 kJ/mol
reaction energy: -14 ± 3 kJ/mol

reactant: CNN(C)CC1(F)CS1
product: CNN(C)CC(=S)CF
barrier: 295 ± 3 kJ/mol
reaction energy: 4 ± 3 kJ/mol

reactant: C=COC(N)(CCC)C(C)=O
product: CC=O.CCCC(=N)C(C)=O
barrier: 117 ± 3 kJ/mol
reaction energy: 8 ± 3 kJ/mol

reactant: C=CC12[CH-][S+]1O2.CP1CC2NN21
product: C=C/C(=C/N1C2CP(C)N21)OS
barrier: 238 ± 4 kJ/mol
reaction energy: -71 ± 4 kJ/mol

reactant: O[C@@H]1C[C@@H](CBr)N1
product: NC(CBr)CC=O
barrier: 168 ± 2 kJ/mol
reaction energy: -49 ± 2 kJ/mol

reactant: O[C@@H]1C[C@@H](CBr)N1
product: O[C@@H]1CC[C@@H](Br)N1
barrier: 247 ± 2 kJ/mol
reaction energy: -93 ± 2 kJ/mol

reactant: O[C@@H]1C[C@@H](CBr)N1
product: BrCC1CC=N1.O
barrier: 251 ± 2 kJ/mol
reaction energy: 65 ± 2 kJ/mol

reactant: O[C@@H]1C[C@@H](CBr)N1
product: Br.C=C1CC(O)N1
barrier: 259 ± 2 kJ/mol
reaction energy: 71 ± 2 kJ/mol

reactant: O[C@@H]1C[C@@H](CBr)N1
product: BrCC1C=CN1.O
barrier: 280 ± 2 kJ/mol
reaction energy: 101 ± 2 kJ/mol

reactant: O[C@@H]1C[C@@H](CBr)N1
product: NC(O)C/C=C/Br
barrier: 281 ± 2 kJ/mol
reaction energy: -19 ± 2 kJ/mol

reactant: O[C@@H]1C[C@@H](CBr)N1
product: CC(CBr)NC=O
barrier: 334 ± 2 kJ/mol
reaction energy: -115 ± 2 kJ/mol

reactant: C=NC1(O)SC=C1N(C)N
product: C=N/C(O)=C(\C=S)N(C)N
barrier: 66 ± 3 kJ/mol
reaction energy: -43 ± 3 kJ/mol

reactant: C=NC1(O)SC=C1N(C)N
product: C=NC(=O)C(C=S)N(C)N
barrier: 188 ± 3 kJ/mol
reaction energy: -39 ± 3 kJ/mol

reactant: C=NC1(O)SC=C1N(C)N
product: C#N.CN(N)C1=C(O)SC1
barrier: 204 ± 3 kJ/mol
reaction energy: 10 ± 3 kJ/mol

reactant: FN1CSCO1
product: C1=NOCS1.F
barrier: 152 ± 2 kJ/mol
reaction energy: -149 ± 2 kJ/mol

reactant: FN1CSCO1
product: F[S+]1C[N-]OC1
barrier: 224 ± 9 kJ/mol
reaction energy: 153 ± 9 kJ/mol

reactant: FN1CSCO1
product: FCN1OCS1
barrier: 257 ± 2 kJ/mol
reaction energy: -9 ± 2 kJ/mol